Easiest reactions found, calculated (gas phase, electronic energies; reactants and products apart; ±0.6 kcal/mol)

reactant: CC(C)CC(=O)Cl.O
product: CC(C)CC(=O)O.Cl
barrier: 21.1 kcal/mol
reaction energy: -8.7 kcal/mol

reactant: CC(C)CC(=O)Cl.O
product: CC(C)CC(O)(O)Cl
barrier: 40.9 kcal/mol
reaction energy: -1.7 kcal/mol

---

reactant: O.O=C(Cl)CC(F)(F)F
product: Cl.O=C(O)CC(F)(F)F
barrier: 25.4 kcal/mol
reaction energy: -10.2 kcal/mol

reactant: O.O=C(Cl)CC(F)(F)F
product: OC(O)(Cl)CC(F)(F)F
barrier: 41.0 kcal/mol
reaction energy: -3.0 kcal/mol

---

reactant: O.O=C(Cl)CBr
product: Cl.O=C(O)CBr
barrier: 22.0 kcal/mol
reaction energy: -9.3 kcal/mol

reactant: O.O=C(Cl)CBr
product: OC(O)(Cl)CBr
barrier: 39.0 kcal/mol
reaction energy: -6.8 kcal/mol